Computed reactions and their energies (electronic energies, gas phase; relative to separate molecules; closed-shell steps only; from a machine-learned potential, ±4 kJ/mol)

C#CCOCC.N=C(Cl)C1CN1

| product | reaction energy (kJ/mol) |
|---|---|
| CCOC/C=C/N1CC1C(=N)Cl | -133 |